Calculated reactions (electronic energies, gas phase; ±0.7 kcal/mol)

{"reactant": "C=C=C(CN(N)C=C)NS", "reactions_kcal_mol": [{"product": "C=C/C(CN(N)C=C)=[NH+]\\[S-]", "barrier": 20, "type": "[1,4] hydrogen shift"}, {"product": "C=C(C/C=N/N)C(=C)NS", "barrier": 33, "type": "[3,3] sigmatropic shift"}, {"product": "C=C/C(CN([NH-])C=C)=[NH+]/S", "barrier": 34, "type": "[1,5] hydrogen shift"}, {"product": "C=C(C/C=N\\N)C(=C)NS", "barrier": 43, "type": "[3,3] sigmatropic shift"}, {"product": "C=C/C(CN(N)C=C)=N/S", "barrier": 51, "type": "[1,3] hydrogen shift"}, {"product": "C=CN(N)CC1=C(C)SN1", "barrier": 52}]}